Easiest reactions found, calculated (gas phase, electronic energies; relative to separate molecules; ±1 kcal/mol)

# C#[N+][O-].CC(=O)OC1=CC(=O)OC1=O
→ CC(=O)O[C@]12ON=C[C@H]1C(=O)OC2=O: energy change -42.4 kcal/mol, barrier 10.8 kcal/mol  ([3+2] cycloaddition)
→ CC(=O)O/N=C\OC1=CC(=O)OC1=O: energy change -22.1 kcal/mol, barrier 36.6 kcal/mol